Computed reactions, easiest found (gas phase, electronic energies; products apart; ±2 kJ/mol)

reaction, reaction energy, barrier (kJ/mol)
CC(O)(C#CBr)CO>>C=O.CC(O)=C=CBr  +49  198
CC(O)(C#CBr)CO>>CC(=C=C(O)Br)CO  -19  263
CC(O)(C#CBr)CO>>C#CBr.CC(=O)CO  +50  301
CC(O)(C#CBr)CO>>C=C(C#CBr)CO.O  +57  306
CC(O)(C#CBr)CO>>C/C(C#CBr)=C\O.O  +33  308
CC(O)(C#CBr)CO>>CC1(O)C=C(Br)OC1  -130  327
CC(O)(C#CBr)CO>>CC1(CO)O/C1=C/Br  -7  327